Computed reactions, easiest found (electronic energies, gas phase; reactants and products apart; machine-learned potential)

reactant: CP(C)C(=O)F.Nc1occc1F
product: CP(C)[C@@]1(F)O[C@@]2(N)O[C@@H]1C=C2F
barrier: 17.4 ± 0.9 kcal/mol
reaction energy: 6.5 ± 0.9 kcal/mol

reactant: CP(C)C(=O)F.Nc1occc1F
product: CP(C)[C@@](O)(F)[C@@]1(F)C=COC1=N
barrier: 25.4 ± 0.9 kcal/mol
reaction energy: -2.3 ± 0.9 kcal/mol

reactant: CP(C)C(=O)F.Nc1occc1F
product: CP(C)C(=O)Nc1occc1F.F
barrier: 26.1 ± 0.9 kcal/mol
reaction energy: -3.4 ± 0.9 kcal/mol

reactant: CN1C=C1N
product: C/N=C/[C]N
barrier: 13.6 ± 0.4 kcal/mol
reaction energy: -21.8 ± 0.4 kcal/mol

reactant: CN1C=C1N
product: C/N=C\[C]N
barrier: 15.4 ± 0.3 kcal/mol
reaction energy: -18.1 ± 0.4 kcal/mol

reactant: CSC(N)P.O=NSC1=CC1
product: CS[C@@H](P)[NH2+][C@]1(SN=O)[CH-]C1
barrier: 31.2 ± 0.8 kcal/mol
reaction energy: 21.7 ± 0.8 kcal/mol

reactant: CC/C(N)=C(/C=O)[SiH2]N
product: CCC(=N)/C(=C\O)[SiH2]N
barrier: 7.3 ± 0.6 kcal/mol
reaction energy: 5.3 ± 0.6 kcal/mol

reactant: CC(=N)C1(Cl)C(C)=C1Br
product: CC(=N)C1=C(C)C1(Cl)Br
barrier: 31.6 ± 0.6 kcal/mol
reaction energy: -1.8 ± 0.6 kcal/mol

reactant: CC(=N)C1(Cl)C(C)=C1Br
product: C=C1C(Br)=C1C(C)=N.Cl
barrier: 36.0 ± 0.6 kcal/mol
reaction energy: 27.9 ± 0.6 kcal/mol

reactant: CC(=N)C1(Cl)C(C)=C1Br
product: C=C=C(Br)/C(Cl)=C(/C)N
barrier: 42.7 ± 0.6 kcal/mol
reaction energy: -7.9 ± 0.6 kcal/mol

reactant: CC(=N)C1(Cl)C(C)=C1Br
product: CC#N.CC1=C(Cl)C1Br
barrier: 48.3 ± 0.7 kcal/mol
reaction energy: 8.0 ± 0.6 kcal/mol

reactant: CC(=N)C1(Cl)C(C)=C1Br
product: C=C(N)C1(Cl)C(C)=C1Br
barrier: 69.8 ± 0.6 kcal/mol
reaction energy: 3.4 ± 0.6 kcal/mol

reactant: CC[C@@H](C)[C@@H](C)BCBr
product: CCC(C)CCBCBr
barrier: 26.7 ± 0.6 kcal/mol
reaction energy: 0.9 ± 0.6 kcal/mol

reactant: CC[C@@H](C)[C@@H](C)BCBr
product: CC[C@@H](C)[C@@H](C)B(C)Br
barrier: 36.4 ± 0.6 kcal/mol
reaction energy: -35.7 ± 0.6 kcal/mol

reactant: CC[C@@H](C)[C@@H](C)BCBr
product: CC[C@@H](C)[C@@H](C)CBBr
barrier: 39.7 ± 0.6 kcal/mol
reaction energy: -24.7 ± 0.6 kcal/mol

reactant: CC[C@@H](C)[C@@H](C)BCBr
product: C/C=C(/C)BCBr.CC
barrier: 84.8 ± 0.6 kcal/mol
reaction energy: 14.5 ± 0.6 kcal/mol

reactant: C=C(F)C1=C(Cl)CCC1
product: FC1=C2CCCC2(Cl)C1
barrier: 53.9 ± 0.6 kcal/mol
reaction energy: 16.9 ± 0.6 kcal/mol

reactant: C=C(F)C1=C(Cl)CCC1
product: C=C(F)C1(C(=C)Cl)CC1
barrier: 77.8 ± 2.1 kcal/mol
reaction energy: 25.9 ± 0.6 kcal/mol

reactant: C=C(F)C1=C(Cl)CCC1
product: C/C(F)=C1/CCC=C1Cl
barrier: 78.0 ± 0.6 kcal/mol
reaction energy: -2.0 ± 0.6 kcal/mol

reactant: C=C(F)C1=C(Cl)CCC1
product: C#CC1=C(Cl)CCC1.F
barrier: 78.5 ± 0.6 kcal/mol
reaction energy: 25.5 ± 0.6 kcal/mol

reactant: C=C(F)C1=C(Cl)CCC1
product: C=C=C1CCC=C1Cl.F
barrier: 84.1 ± 0.7 kcal/mol
reaction energy: 25.2 ± 0.6 kcal/mol

reactant: C=C(F)C1=C(Cl)CCC1
product: C=C(F)C1=C=CCC1.Cl
barrier: 101.1 ± 2.1 kcal/mol
reaction energy: 79.5 ± 2.1 kcal/mol

reactant: CN1CNC(=O)C1=N
product: CN1CN=C(O)C1=N
barrier: 51.0 ± 0.6 kcal/mol
reaction energy: 2.1 ± 0.6 kcal/mol

reactant: CN1CNC(=O)C1=N
product: CNCNC(=O)C#N
barrier: 71.9 ± 0.6 kcal/mol
reaction energy: 8.3 ± 0.6 kcal/mol

reactant: CN1CNC(=O)C1=N
product: CN(C=N)C(=N)C=O
barrier: 90.0 ± 0.6 kcal/mol
reaction energy: 18.3 ± 0.6 kcal/mol

reactant: CN1CNC(=O)C1=N
product: CN(C=N)CN=C=O
barrier: 96.1 ± 0.6 kcal/mol
reaction energy: 5.3 ± 0.6 kcal/mol

reactant: CN1CNC(=O)C1=N
product: CN(C#N)CNC=O
barrier: 100.4 ± 0.7 kcal/mol
reaction energy: 10.2 ± 0.6 kcal/mol